Easiest reactions found, calculated (gas phase, no zero-point energy; ±0.6 kcal/mol)

{"reactant": "C=CCC(=C=S)C#N", "reactions_kcal_mol": [{"product": "N#C[C@]12C[C@H]1CC2=S", "reaction_energy": 3.8, "barrier": 24.5}, {"product": "S=C1C2=C=NCC1C2", "reaction_energy": 58.1, "barrier": 73.6}]}